Calculated barriers (gas phase, electronic energies; relative to separate molecules; closed-shell steps only; machine-learned potential, ±0.7 kcal/mol)

reaction, barrier (kcal/mol)
C/C=C(/C)BO.NC(N)CC=S >> C/C=C(/C)B(O)SCCC(N)N  13.9
C/C=C(/C)BO.NC(N)CC=S >> C=CC(C)(BO)SCCC(N)N  17.4
C/C=C(/C)BO.NC(N)CC=S >> C/C=C(/C)BOC(S)CC(N)N  30.2
C/C=C(/C)BO.NC(N)CC=S >> C/C=C(/C)[BH-]([NH2+]C(C)N)OC=S  86.7
CCP(Br)CCOC >> Br.CC/P=C/COC  61.0
CCP(Br)CCOC >> Br.CC/P=C\COC  61.3
CCP(Br)CCOC >> C=CP(Br)CC.CO  62.3
CCP(Br)CCOC >> COCCP(C)CBr  74.6